Computed reactions and barriers (electronic energies, gas phase; reactants and products apart; closed-shell steps only)

reactant: C=[C:1]=C(CC)/N=N/C=[CH2:2]
product: C=[C:1]1C(CC)=NN=C[CH2:2]1
bonds: formed C1-C2
reaction energy: -34.9 ± 0.6 kcal/mol
barrier: 42.9 ± 2.1 kcal/mol

reactant: C=C=C(CC)/[N:1]=N/C=[CH2:2]
product: C=C=C(CC)[N:1]1N=C[CH2:2]1
bonds: formed N1-C2
reaction energy: 11.7 ± 0.6 kcal/mol
barrier: 45.2 ± 0.6 kcal/mol

reactant: C=[C:1]=[C:2](CC)/[N:3]=[N:4]/[CH:5]=[CH2:6]
product: C=[C:1]1[C@:2]2(CC)[N:3]3[N:4]2[C@H:5]3[CH2:6]1
bonds: formed C1-C6, C2-N4, N3-C5
reaction energy: -15.8 ± 0.6 kcal/mol
barrier: 95.9 ± 0.6 kcal/mol

reactant: CC#CC(/C(C)=[CH:2]\[SiH2:3]C)=[O:1]
product: CC#CC1=C(C)[CH2:2][SiH:3](C)[O:1]1
bonds: broken Si3-H4; formed O1-Si3, C2-H4
reaction energy: -38.9 ± 0.7 kcal/mol
barrier: 33.2 ± 0.7 kcal/mol

reactant: C/C(=C/[SiH2:3]C)C(=O)[C:2]#[C:1]C
product: CC1=C[SiH:3](C)/[C:2](=[CH:1]/C)C1=O
bonds: broken Si3-H4; formed C1-H4, C2-Si3
reaction energy: -41.4 ± 0.7 kcal/mol
barrier: 47.2 ± 0.7 kcal/mol

reactant: CC#C[C:1](/C(C)=C\[SiH2:3]C)=[O:2]
product: CC#C[C@H:1]1C(C)=C[Si@@H:3](C)[O:2]1
bonds: broken Si3-H4; formed C1-H4, O2-Si3
reaction energy: -34.7 ± 0.7 kcal/mol
barrier: 55.9 ± 0.7 kcal/mol

reactant: C[SiH2]/C=C(/C)C(C#C[CH3:1])=[O:2]
product: C[SiH2]/C=C(/C)C(=C=C=[CH2:1])[OH:2]
bonds: broken C1-H3; formed O2-H3
reaction energy: 17.1 ± 0.7 kcal/mol
barrier: 61.7 ± 0.7 kcal/mol

reactant: CCN(C)CP(C)[N:1]([NH2:2])[CH2:3]N
product: CCN(C)CP(C)/[N:1]=[CH:3]/N.[NH3:2]
bonds: broken N1-N2, C3-H4; formed N2-H4
reaction energy: -19.5 ± 0.8 kcal/mol
barrier: 80.9 ± 0.8 kcal/mol

reactant: CCN(C)C[P:1]([CH3:2])[N:3](CN)[NH2:4]
product: CCN(C)C/[P:1]=[N:3]/CN.[CH3:2][NH2:4]
bonds: broken P1-C2, N3-N4; formed C2-N4
reaction energy: 12.6 ± 0.8 kcal/mol
barrier: 93.8 ± 2.1 kcal/mol

reactant: CC(C(=O)N(C)C[O:2][CH:3]=O)[OH:1]
product: CC(C(=O)N(C)C[OH:2])[O:1][CH:3]=O
bonds: broken O1-H4, O2-C3; formed O1-C3, O2-H4
reaction energy: -1.6 ± 0.8 kcal/mol
barrier: 51.3 ± 0.8 kcal/mol

reactant: CC(O)[C:1](=O)[N:2](COC=O)[CH3:3]
product: CC(O)[CH:1]=O.O=COC[N:2]=[CH2:3]
bonds: broken C1-N2, C3-H4; formed C1-H4
reaction energy: 37.8 ± 0.8 kcal/mol
barrier: 91.6 ± 0.8 kcal/mol

reactant: CN(COC=O)[C:3](=O)[CH:1](C)[OH:2]
product: CN(COC=O)[CH:3]=O.C[CH:1]=[O:2]
bonds: broken C1-C3, O2-H4; formed C3-H4
reaction energy: 16.5 ± 0.8 kcal/mol
barrier: 94.6 ± 0.8 kcal/mol

reactant: CC(O)C(=O)N(C[O:2][CH:3]=O)[CH3:1]
product: CC(O)C(=O)N(C[OH:2])[CH2:1][CH:3]=O
bonds: broken C1-H4, O2-C3; formed C1-C3, O2-H4
reaction energy: 9.9 ± 0.8 kcal/mol
barrier: 95.7 ± 0.8 kcal/mol

reactant: C/C(=C/[OH:1])[CH:2](C)[OH:3]
product: C/C(C=[O:1])=[CH:2]\C.[OH2:3]
bonds: broken O1-H4, C2-O3; formed O3-H4
reaction energy: 1.6 ± 0.3 kcal/mol
barrier: 30.5 ± 0.3 kcal/mol

reactant: CC(/[C:1](C)=C\[OH:2])[OH:3]
product: C[C@H]([C@@H:1](C)C=[O:2])[OH:3]
bonds: broken O2-H4, O3-H5; formed C1-H5, O3-H4
reaction energy: -7.4 ± 0.3 kcal/mol
barrier: 47.7 ± 0.3 kcal/mol

reactant: C/C(=C/[OH:1])[CH:2](O)[CH3:3]
product: C/C(C=[O:1])=[CH:2]/O.[CH4:3]
bonds: broken O1-H4, C2-C3; formed C3-H4
reaction energy: 2.3 ± 0.3 kcal/mol
barrier: 70.8 ± 0.3 kcal/mol

reactant: Cc1nc([OH:1])ns1.O=NSN1[CH2:2][CH2:3]1
product: Cc1nc([O:1][CH2:2]N(SN=O)[CH3:3])ns1
bonds: broken O1-H4, C2-C3; formed O1-C2, H4-C3
reaction energy: -26.5 ± 0.9 kcal/mol
barrier: 64.1 ± 0.9 kcal/mol

reactant: NN=[C:1]=C(N)[N:2]1C=[CH:3]1
product: N/N=[C:1]1\C(N)=[N:2]C=[CH:3]1
bonds: broken N2-C3; formed C1-C3
reaction energy: -105.4 ± 0.6 kcal/mol
barrier: 20.4 ± 0.6 kcal/mol

reactant: C(=C(N1C=C1)[NH2:3])=[N:2][NH2:1]
product: C(C(N1C=C1)=[NH:3])#[N:2].[NH3:1]
bonds: broken N1-N2, N3-H4; formed N1-H4
reaction energy: -36.0 ± 0.6 kcal/mol
barrier: 30.6 ± 0.6 kcal/mol

reactant: C1NC1C/[C:2](=N/[SH:1])[Cl:3]
product: C1NC1C[C:2]#[N+][S-:1].[ClH:3]
bonds: broken S1-H4, C2-Cl3; formed Cl3-H4
reaction energy: 21.7 ± 0.6 kcal/mol
barrier: 28.1 ± 0.6 kcal/mol

reactant: S/N=C(\Cl)C[CH:1]1N[CH2:2]1
product: S/N=C(\Cl)C/[CH:1]=[NH+]/[CH2-:2]
bonds: broken C1-C2
reaction energy: 22.7 ± 0.6 kcal/mol
barrier: 48.7 ± 0.6 kcal/mol

reactant: Cl/C(CC1CN1)=[N:2]\[SH:1]
product: Cl/C(CC1CN1)=[NH+:2]\[S-:1]
bonds: broken S1-H3; formed N2-H3
reaction energy: 9.4 ± 0.6 kcal/mol
barrier: 52.0 ± 0.6 kcal/mol

reactant: S/[N:1]=C(\Cl)[CH2:2][CH:3]1C[NH:4]1
product: C1[CH:3]=[N:4]1.S[NH:1]C(Cl)=[CH2:2]
bonds: broken C2-C3, N4-H5; formed N1-H5
reaction energy: 45.0 ± 0.6 kcal/mol
barrier: 56.7 ± 0.6 kcal/mol

reactant: S/[N:1]=C(\Cl)[CH2:2]C1CN1
product: S[NH:1]/C(Cl)=[CH:2]/C1CN1
bonds: broken C2-H3; formed N1-H3
reaction energy: 13.0 ± 0.6 kcal/mol
barrier: 70.2 ± 0.6 kcal/mol